Calculated reactions, lowest barriers found (gas phase, no zero-point energy; products apart; from a machine-learned potential, ±0.03 eV)

reaction, reaction energy, barrier (eV)
C[C@H]1O[C@@](N)(Cl)C1(Cl)Cl>>CC1OC(=N)C1(Cl)Cl.Cl,0.40,1.07
C[C@H]1O[C@@](N)(Cl)C1(Cl)Cl>>CC=C(Cl)Cl.NC(=O)Cl,-0.43,2.14
C[C@H]1O[C@@](N)(Cl)C1(Cl)Cl>>CC=O.NC(Cl)=C(Cl)Cl,0.62,2.17
C[C@H]1O[C@@](N)(Cl)C1(Cl)Cl>>CC(Cl)C(Cl)(Cl)C(N)=O,-1.28,2.31
C[C@H]1O[C@@](N)(Cl)C1(Cl)Cl>>CC(O)C(Cl)(Cl)C(=N)Cl,-0.36,2.61
C[C@H]1O[C@@](N)(Cl)C1(Cl)Cl>>C=CC(Cl)(Cl)C(N)(O)Cl,-0.17,2.87
CC1=CN(O)CCC1C>>CC1=C(C)CCN=C1.O,-1.09,2.06
CC1=CN(O)CCC1C>>C/C=C(C)/C=N/O.C=C,1.21,2.35
CC1=CN(O)CCC1C>>CC1=C=NCCC1C.O,0.63,3.32
CC1=CN(O)CCC1C>>CC1=CN(CO)CC1C,-1.13,3.69
CCC(O)(CS)C(=N)N=C=N>>CCC(O)(CS)/C(N)=N/C#N,-0.71,2.28
CCC(O)(CS)C(=N)N=C=N>>CCC(O)(C#N)CS.N=C=N,0.49,2.82
CCC(O)(CS)C(=N)N=C=N>>CC/C(O)=C\S.N=C=NC=N,1.44,2.87
CCC(O)(CS)C(=N)N=C=N>>CCC(=O)CS.N=C=NC=N,1.00,3.04
CCC(O)(CS)C(=N)N=C=N>>C=S.CCC(O)C(=N)N=C=N,1.29,3.70
CCC(O)(CS)C(=N)N=C=N>>CCC(=O)C(=N)N=C=N.CS,0.58,3.88